Computed reactions and their energies (gas phase, no zero-point energy; relative to separate molecules; machine-learned potential, ±2 kJ/mol)

OC1=CC[BH:1][CH2:2][CH2:3]1>>O/C(=C/C[BH2:1])[CH:3]=[CH2:2]
broken B1–C2, C3–H4; formed B1–H4
ΔE 124 kJ/mol

B1CCC([OH:1])=[CH:2]C1>>B1CCC(=[O:1])[CH2:2]C1
broken O1–H3; formed C2–H3
ΔE -34 kJ/mol

OC1=[CH:1][CH2:2][BH:3]CC1>>OC1=[CH:1][B:3]([CH3:2])CC1
broken C1–C2, B3–H4; formed C1–B3, C2–H4
ΔE -84 kJ/mol

OC1=CC[BH:1][CH2:2][CH2:3]1>>OC1=CC[B:1]([CH3:2])[CH2:3]1
broken B1–H4, C2–C3; formed B1–C3, C2–H4
ΔE -33 kJ/mol

B1CC=[C:2]([OH:1])[CH2:3]C1>>B(CC=[C:2]=[O:1])C[CH3:3]
broken O1–H4, C2–C3; formed C3–H4
ΔE 70 kJ/mol

* * *

CCC(C)[PH2:4].OC([C:2]#[CH:1])=[S:3]>>CCC(C)[PH:4][CH2:1][C:2]1=C(O)[S:3]1
broken P4–H5; formed C1–P4, C1–H5, C2–S3
ΔE -8 kJ/mol